Easiest reactions found, calculated (gas phase, no zero-point energy; reactants and products apart; closed-shell steps only)

reaction, barrier, reaction energy (kJ/mol)
CC1=N[SiH2]NO1>>CC#N.N1O[SiH2]1,203 ± 2,+138 ± 2
CC1=N[SiH2]NO1>>CC(=O)/N=[SiH]\N,239 ± 2,-149 ± 2
CC1=N[SiH2]NO1>>C=C1N[SiH2]NO1,304 ± 2,+63 ± 2
C=C(C)N1OC=C1F.C=C(F)CC=N>>C=C(F)CCNCC(=C)N1OC=C1F,198 ± 4,-43 ± 4
C[Si](C)(C)c1cc(CCO)on1>>C=Cc1cc([Si](C)(C)C)no1.O,286 ± 4,+46 ± 4
C[Si@@H]1NC(=N)[C@@]1(O)F>>C[Si@@H]1NC(=[NH2+])[C@@]1([O-])F,109 ± 3,+70 ± 2
CN1CBCC1>>C=[N+]1C[BH2-]CC1,164 ± 2,+96 ± 2
CN1CBCC1>>C[NH+]1C[BH-]=CC1,190 ± 2,+96 ± 2
CN1CBCC1>>B=CCN(C)C,248 ± 2,+183 ± 2
CN1CBCC1>>C1C[N+]23C[B-]12C3.[H][H],264 ± 2,+189 ± 2
CN1CBCC1>>C=BCN(C)C,294 ± 2,+131 ± 2
CCC(=S)C1NCO1>>C=N.CCC(=S)C=O,153 ± 2,+3 ± 2
CCC(=S)C1NCO1>>C=O.CCC(=S)C=N,159 ± 3,+4 ± 2
CCC(=S)C1NCO1>>CC/C(S)=C1/NCO1,257 ± 2,-17 ± 2
CCC(=S)C1NCO1>>C/C=C(/S)C1NCO1,257 ± 2,+15 ± 2
CC[C@@H]1CO[C@H]([SiH3])C1>>CCC1CC[SiH2]OC1,233 ± 2,-182 ± 2
CC[C@@H]1CO[C@H]([SiH3])C1>>CC[C@@H]1C[OH+][C@H]([SiH2-])C1,248 ± 2,+247 ± 2
CC[C@@H]1CO[C@H]([SiH3])C1>>CCC(/C=C/[SiH3])CO,342 ± 2,+23 ± 2
CC[C@@H]1CO[C@H]([SiH3])C1>>CCC(C=O)CC[SiH3],343 ± 9,-22 ± 2
CC[C@@H]1CO[C@H]([SiH3])C1>>CCC(C[SiH3])CC=O,346 ± 9,-18 ± 2
CC[C@@H]1CO[C@H]([SiH3])C1>>C=C(CC)CC(O)[SiH3],359 ± 2,+37 ± 2
C=C=CC(O)(CC)N(C)CN>>C=C=CC(=O)CC.CNCN,152 ± 3,+24 ± 3
C=C=CC(O)(CC)N(C)CN>>C=C=CC(O)(CC)NC.C=N,234 ± 3,+81 ± 3
C=C=CC(O)(CC)N(C)CN>>C=C=CC(=O)N(C)CN.CC,374 ± 3,-20 ± 3
CC(=O)C(C)=S.CCSNOC>>CCSN(OC)SC(C)C(C)=O,177 ± 4,-44 ± 4
CNOC(N)(O)SN>>C[NH2+][O-].NSC(N)=O,62 ± 2,+74 ± 2
CNOC(N)(O)SN>>C[NH2+][O-].N=C(O)SN,129 ± 2,+132 ± 2
CNOC(N)(O)SN>>CNOC(N)=O.NS,144 ± 2,-15 ± 2
CNC(C)(CN)SC>>C[NH+](C)C(C)([S-])CN,274 ± 2,+60 ± 2
CNC(C)(CN)SC>>CN/C(C)=C/N.CS,295 ± 2,+82 ± 2
CNC(C)(CN)SC>>CNC(CN)CSC,320 ± 3,+10 ± 2
CNC(C)(CN)SC>>C=N.CNC(C)SC,408 ± 2,+101 ± 2
C1=NCC=NN=1.O=NC1=CCS1>>[O-]/N=C1/SCC1C1=NCC=[N+]=N1,5 ± 9,-161 ± 9
C1=NCC=NN=1.O=NC1=CCS1>>C1=NC[C@@H]2ON=C3SC[C@H]3N2N=1,58 ± 4,-174 ± 4
C1=NCC=NN=1.O=NC1=CCS1>>O=N[C@@]12SC[C@@H]1N1N=CCN=C12,67 ± 4,-248 ± 4
C1=NCC=NN=1.O=NC1=CCS1>>O=NC1(N2C=NN=CC2)C=CS1,124 ± 4,-218 ± 4